Loss of hydrogen chloride: 8 computed examples (electronic energies, gas phase; products apart; closed-shell steps only; machine-learned potential, ±3 kJ/mol)

(barrier, reaction energy; kJ/mol)
C[C@H]1CC(=O)S[C@]1(Cl)NP | CC1CC(=O)S/C1=N/P.Cl | 100 | 45
CC/C(S)=C\C(C)Cl | C/C=C(S)/C=C/C.Cl | 140 | 60
COC1(Cl)CC=C(F)C1 | COC1=CC=C(F)C1.Cl | 150 | 71
CCC(O)(Cl)CC | C/C=C(/O)CC.Cl | 165 | 85
CC/C(S)=C\C(C)Cl | C/C=C\C(=S)CC.Cl | 180 | 63
CN1CC(=S)C(C)(Cl)C1 | C=C1CN(C)CC1=S.Cl | 230 | 70
C#C[C@](C=O)([C@@H](C)Cl)[C@H](C)O | C#C[C@@](C=C)(C=O)[C@H](C)O.Cl | 258 | 75
C=C(Cl)[C@H]1CC[C@H]1C | C=C=C1CCC1C.Cl | 293 | 130